Isomers, calculated energies in kcal/mol (electronic energies, gas phase; best shapes found; machine-learned potential)

C=C1N=CSC1(Br)CC  0.0
C=C1N[C@@H]2CC[C@@]1(Br)S2  0.8 ± 0.6
C=C1NC(S)CC=C1Br  5.1 ± 0.6
C=C1N=CCCC1(S)Br  5.8 ± 0.6
C=C1NC=CCC1(S)Br  7.5 ± 0.6
Br[C@]12CC[C@H](S1)N1C[C@H]12  22.0 ± 0.6
C=C1[NH+]=CCCC1([S-])Br  31.8 ± 0.7

---

CS(=O)(=O)[C@@H](O)[C@H](O)C=O  0.0
C=S1(=O)OC(O)C(O)C1O  42.9 ± 0.7
CS1(=O)=C(O)C(O)C(O)O1  47.1 ± 0.7
C=S(=O)(O)C(O)C(O)C=O  49.1 ± 0.7

---

CC(C)=COC=S  0.0
C=C(C)C(O)C=S  3.7 ± 0.5
C=C(C)[C@@H]1O[C@H]1S  17.3 ± 0.5

---

CCP(C)(=O)N(C)C  0.0
CN(C)CP(C)(C)=O  13.8 ± 0.6
C=P(C)(O)CN(C)C  50.5 ± 0.6
CN(C)C=P(C)(C)O  51.6 ± 0.6
CN1CP(C)(C)(O)C1  55.9 ± 0.6
CN(C)P1(C)(C)CO1  60.5 ± 0.6

---

ClC1C=NCOC1  0.0
C=NCC(Cl)C=O  7.0 ± 0.5
C=N/C=C(/Cl)CO  12.8 ± 0.5
C=N[C@@H]1OC[C@@H]1Cl  22.5 ± 0.5

---

CN(CSCO)C(N)=O  0.0
CN(CSCO)C(=N)O  17.8 ± 0.6
C[NH+](CSCO)C(=N)[O-]  31.6 ± 0.6
CN1[C@@H](SCO)[C@]1(N)O  42.9 ± 0.6

---

C[C@@]1(F)CNC[C@H]1C(N)=O  0.0
C[C@@]1(F)CNC[C@H]1C(=N)O  12.9 ± 0.7
C=NC[C@@H](C(N)=O)[C@H](C)F  14.7 ± 0.7
C=NCC(C)(F)/C=C(/N)O  32.4 ± 0.7
CC1(F)C[NH2+]C/C1=C(/N)[O-]  45.6 ± 0.7

---

CC(C)[C@@](N)(C(=O)F)[C@@H](C)O  0.0
C[C@H]1CO[C@H](C)[C@]1(N)[C@H](O)F  8.4 ± 0.8
C[C@@H](O)[C@@]1(N)[C@@H](C)CO[C@@H]1F  11.4 ± 0.8
C=C(C)[C@@](N)([C@H](O)F)[C@@H](C)O  18.6 ± 0.8
CCCO[C@H](F)C(=N)[C@@H](C)O  23.0 ± 0.8
C[C-]1CO[C@H](F)[C@@]1([NH3+])[C@@H](C)O  79.0 ± 0.8
C[C-](O)[C@@]1([NH3+])[C@@H](C)CO[C@@H]1F  83.2 ± 0.8

---

C=C(CC)SC=C=S  0.0
C#CSCC(=S)CC  11.9 ± 0.6
C#CSC/C(S)=C\C  13.8 ± 0.6
S=C1CCC[C]SC1  21.8 ± 0.6
C=[C-][S+]1C/C(=C\C)S1  36.2 ± 0.6
C=C=[S+]C/C([S-])=C\C  49.4 ± 2.1

---

C=C(Cl)CC(C)=C=S  0.0
CC#CS/C(Cl)=C\C  14.9 ± 0.6
C=CC(Cl)SC#CC  17.2 ± 0.6
CC#CSC1(Cl)CC1  22.7 ± 0.6
C[C@@H]1[C]S[C@@]2(Cl)C[C@@H]12  32.8 ± 0.6